Calculated reactions, lowest barriers found (electronic energies, gas phase; reactants and products apart; closed-shell steps only)

CC1=C(C)OC1.O=c1ooc(S)c1Cl
* C[C@@H]1CO[C@@]1(C)[C@@]1(Cl)C(=O)OOC1=S, barrier 4.6 ± 1.0 kcal/mol, energy change -28.8 ± 1.0 kcal/mol
* C=C1CO[C@@]1(C)[C@@]1(O)OOC(S)=C1Cl, barrier 46.9 ± 1.0 kcal/mol, energy change +1.2 ± 1.0 kcal/mol

C=C=C(CC)CC1CS1
* C=C=C(CC)C/C=C\S, barrier 56.3 ± 2.1 kcal/mol, energy change +2.3 ± 0.6 kcal/mol
* C=C.CC#CCC1CS1, barrier 57.4 ± 0.6 kcal/mol, energy change +24.9 ± 0.6 kcal/mol
* C=C=C(CC)C/C=C/S, barrier 58.8 ± 2.1 kcal/mol, energy change +2.9 ± 0.6 kcal/mol
* C=C=C(CC)CC(=C)S, barrier 59.7 ± 2.1 kcal/mol, energy change +1.3 ± 0.6 kcal/mol

C=NC1(C)C=C(O)C[SiH2]1
* C#N.CC1=CC(O)C[SiH2]1, barrier 44.6 ± 0.7 kcal/mol, energy change +5.1 ± 0.6 kcal/mol
* C=[NH+]C1(C)C=C(O)C[SiH-]1, barrier 56.3 ± 0.6 kcal/mol, energy change +40.0 ± 0.7 kcal/mol
* C=NC1(C)CC(=O)C[SiH2]1, barrier 60.3 ± 0.6 kcal/mol, energy change -8.1 ± 0.6 kcal/mol
* C.C=NC1=CC(O)=C[SiH2]1, barrier 73.1 ± 0.7 kcal/mol, energy change +14.5 ± 0.6 kcal/mol
* C=NC(C)(C=C=O)[SiH2]C, barrier 80.5 ± 0.7 kcal/mol, energy change +8.9 ± 0.6 kcal/mol

FC1=NCNC1.OC1CC1=C=S
* OC1C/C1=C(/[S-])[NH+]1CN=C(F)C1, barrier 2.3 ± 0.8 kcal/mol, energy change -6.2 ± 0.8 kcal/mol
* O[C@@H]1C[C@@]1(C=S)[C@@]1(F)CNC=N1, barrier 28.7 ± 0.8 kcal/mol, energy change -46.0 ± 0.8 kcal/mol
* F[C@@]1(O[C@H]2CC2=C=S)CNCN1, barrier 35.7 ± 0.8 kcal/mol, energy change -18.1 ± 0.9 kcal/mol